Calculated reactions, lowest barriers found (gas phase, no zero-point energy; reactants and products apart; ±0.6 kcal/mol)

Start: C=C[C@]1(O)S[C@]1(C)Br

| product | barrier (kcal/mol) | reaction energy (kcal/mol) |
|---|---|---|
| C=CC(O)(Br)C(C)=S | 22.1 | -4.6 |
| C=CC(=O)C(C)(S)Br | 24.5 | -8.6 |
| CC(=S)/C(O)=C\CBr | 43.7 | -7.5 |
| C=C=C(O)C(C)(S)Br | 44.3 | 16.6 |
| C[C@H]1S[C@](C)(Br)C1=O | 46.8 | -17.6 |
| C=CC(O)(S)C(=C)Br | 58.3 | 6.9 |

Start: CONC#CC(=O)Cl

| product | barrier (kcal/mol) | reaction energy (kcal/mol) |
|---|---|---|
| C=O.N=C=CC(=O)Cl | 24.9 | -45.3 |
| CON=C=C=C(O)Cl | 49.0 | 10.6 |

Start: NC/C(O)=C\N=C(/F)Cl

| product | barrier (kcal/mol) | reaction energy (kcal/mol) |
|---|---|---|
| NC[C@]1(O)C=N[C@]1(F)Cl | 45.8 | 13.2 |
| C=C(O)/C=N\C(N)(F)Cl | 50.7 | -1.5 |

Start: CB(C)/C=C/O.SCC#CCl

| product | barrier (kcal/mol) | reaction energy (kcal/mol) |
|---|---|---|
| CB(C)C(CO)C(Cl)=C=CS | 31.7 | -21.6 |
| CB(C)CC(O)SCC#CCl | 35.2 | -15.7 |
| CB(C)/C(CS)=C(Cl)/C=C/O | 43.5 | -43.2 |
| CB(C)/C=C/O/C(Cl)=C/CS | 53.5 | -34.3 |

Start: C=C=C(N=C)ON

| product | barrier (kcal/mol) | reaction energy (kcal/mol) |
|---|---|---|
| C=C1CN=C1ON | 23.7 | -21.4 |
| C#C/C(=N\C)ON | 31.4 | -11.6 |
| C=C=[C-][NH+]=C.N=O | 70.6 | 63.5 |

Start: C=C1NNC1Cl.CC(=S)P1CC1

| product | barrier (kcal/mol) | reaction energy (kcal/mol) |
|---|---|---|
| C[C@](S)(CC1=NN[C@H]1Cl)P1CC1 | 15.6 | -27.3 |
| CC(SCC1=C(Cl)NN1)P1CC1 | 30.8 | -16.5 |